Computed reactions, easiest found (electronic energies, gas phase; reactants and products apart; from a machine-learned potential, ±0.8 kcal/mol)

CC(O)C(=S)Br.OC1=CBCC1

| product | reaction energy (kcal/mol) | barrier (kcal/mol) | kind |
|---|---|---|---|
| C[C@H](O)[C@](S)(Br)[C@@H]1BCCC1=O | -18 | 13 | addition |
| C[C@H](O)[C@H](Br)S[C@]1(O)C=BCC1 | 30 | 55 | addition |
| CC(O)C(=S)Br.CCBC=C=O | 6 | 58 |  |

C/C=C1\OC(N)=C=CCC1C

| product | reaction energy (kcal/mol) | barrier (kcal/mol) | kind |
|---|---|---|---|
| C[C@H]1C(=O)[C@H](C)C[C@H]1C#CN | -24 | 34 | [3,3] sigmatropic shift |
| C[C@H]1C[C@@H](C#CN)[C@@H](C)C1=O | -23 | 34 | [3,3] sigmatropic shift |

C/N=C1/COC1=O

| product | reaction energy (kcal/mol) | barrier (kcal/mol) | kind |
|---|---|---|---|
| C=C=NC.O=C=O | -11 | 55 | retro-[2+2] cycloaddition |
| C=NC1=C(O)OC1 | 28 | 56 | [1,5] hydrogen shift |
| CNC1=COC1=O | 18 | 93 | [1,3] hydrogen shift |